Computed activation energies (gas phase, electronic energies; closed-shell steps only; from a machine-learned potential)

product, barrier (kJ/mol)

**C=C([BH2-][C@]12C=[NH+]O[C@H]1S2)C#CO**
BC(C=N)(SC=O)C(=C)C#CO	133 ± 4
CC([BH2-][C@]12C=[NH+]O[C@H]1S2)=C=C=O	227 ± 4  ([1,5] hydrogen shift)

---

**N[C@]1(F)OCCO[C@@H]1F**
F.N=C1OCCOC1F	166 ± 3  (loss of hydrogen fluoride)
N=C(F)C(F)OCCO	275 ± 3

---

**CC/C(C)=C(\C)C(C)Cl**
C=C(CC)/C(C)=C\C.Cl	193 ± 3  (loss of hydrogen chloride)
C/C=C(/C)C(C)(Cl)CC	195 ± 3  ([1,3] shift of a group)
C.C=C(C)C(=C)C(C)Cl	340 ± 9  (loss of methane)

---

**C=C(OC)C(C)(N)N**
C=C(OC)C(C)=N.N	234 ± 2  (loss of ammonia)
CO[C@]1(C)N[C@@]1(C)N	296 ± 2
CO[C@]1(C)N[C@]1(C)N	302 ± 2
C=COC.CC(=N)N	336 ± 2
C#CC(C)(N)N.CO	353 ± 2  (loss of methanol)
C.C=C(OC)C(=N)N	377 ± 9  (loss of methane)